Calculated relative energies of isomers, kcal/mol (electronic energies, gas phase; best shapes found; machine-learned potential, ±0.8 kcal/mol)

isomer,energy
CSSSC=N,0
CSSNC=S,5
CSS/N=C/S,14

---

isomer,energy
C=C[C@]12[C@H](O)P3C[C@@]1(C)N2O3,0
CC1=CP[C@H]2OCC[C@@]12N=O,18
C=CC(=N\O)/C(C)=C\PC=O,22
C=C[C@@]1(N=O)C(C)=CP[C@H]1O,33
C\C=C(N=O)/C(C)=C\P=C\O,37